Calculated reactions, lowest barriers found (electronic energies, gas phase; reactants and products apart; machine-learned potential)

From N#CN1SC1N.S=C1CNS1
- N=C(N1CC(=S)S1)N1SC1N: energy change -102 ± 3 kJ/mol, barrier 157 ± 3 kJ/mol  (addition)

From C=C/N=C\N=O.OC1=NCC1Cl
- C/C=N\[C@@H](N=O)N1C[C@H](Cl)C1=O: energy change -161 ± 9 kJ/mol, barrier 98 ± 9 kJ/mol  (addition)

From CC([SiH3])C1=COC1
- C=C(C=O)C(C)[SiH3]: energy change -122 ± 2 kJ/mol, barrier 121 ± 2 kJ/mol  (ring opening)
- CC1[SiH2]C12COC2: energy change 41 ± 2 kJ/mol, barrier 242 ± 2 kJ/mol
- C[C@@H]([SiH3])[C@@H]1C=[O+][CH-]1: energy change 198 ± 2 kJ/mol, barrier 271 ± 2 kJ/mol  ([1,2] hydrogen shift)
- C#CC(C)[SiH3].C=O: energy change 74 ± 2 kJ/mol, barrier 326 ± 2 kJ/mol  (retro-[2+2] cycloaddition)